Computed barriers and reaction energies (electronic energies, gas phase; products apart; closed-shell steps only; ±3 kJ/mol)

reactant: C=C(C)C[O:1][C:2](C)(C)[NH:3]O
product: C=C(C)C[OH:1].C[C:2](C)=[N:3]O
bonds: broken O1–C2, N3–H4; formed O1–H4
barrier: 217 kJ/mol
reaction energy: 16 kJ/mol

reactant: C=C(C)[CH2:1][O:2][C:3](C)(C)[NH:4]O
product: C=C(C)[CH2:1][NH:4]O.C[C:3](C)=[O:2]
bonds: broken C1–O2, C3–N4; formed C1–N4
barrier: 288 kJ/mol
reaction energy: 23 kJ/mol

reactant: C=C(C)CO[C:1](C)([CH3:2])[NH:3][OH:4]
product: C=C(C)CO[C:1](C)([NH:3][CH3:2])[OH:4]
bonds: broken C1–C2, N3–O4; formed C1–O4, C2–N3
barrier: 331 kJ/mol
reaction energy: -142 kJ/mol

reactant: C=C(C)CO[C:1](C)([CH3:2])[NH:3]O
product: C=C(C)CO/[C:1](C)=[N:3]\O.[CH4:2]
bonds: broken C1–C2, N3–H4; formed C2–H4
barrier: 413 kJ/mol
reaction energy: 31 kJ/mol

reactant: FC(F)(F)O[BH:1]CCc1c[cH:3]cc[cH:2]1
product: FC(F)(F)O[B:1]1CCC2=C[CH:3]1C=C[CH2:2]2
bonds: broken B1–H4; formed B1–C3, C2–H4
barrier: 330 kJ/mol
reaction energy: 232 kJ/mol

reactant: C[N:2](C)C[CH:1](C#N)N=O
product: C[NH+:2](C)C/[C:1](C#N)=N/[O-]
bonds: broken C1–H3; formed N2–H3
barrier: 153 kJ/mol
reaction energy: 46 kJ/mol

reactant: CN(C)C[CH:1](C#N)N=[O:2]
product: CN(C)C/[C:1](C#N)=N\[OH:2]
bonds: broken C1–H3; formed O2–H3
barrier: 244 kJ/mol
reaction energy: -72 kJ/mol